Calculated start, saddle point and product (gas phase, electronic energies; ±2 kJ/mol)

C=NC(C)C(=C=S)CN → C/C=N/C.NC=C=C=S

Start (Å)
C -1.844 1.519 1.114
N -0.694 1.002 1.248
C 0.127 0.901 0.042
C 1.381 1.733 0.243
C 0.404 -0.565 -0.218
C 1.611 -1.065 -0.119
S 3.042 -1.681 -0.026
C -0.780 -1.439 -0.601
N -0.532 -2.853 -0.799
H -2.478 1.624 1.986
H -2.230 1.871 0.152
H -0.431 1.284 -0.827
H 2.029 1.668 -0.630
H 1.929 1.383 1.117
H 1.109 2.774 0.404
H -1.209 -1.031 -1.521
H -1.542 -1.330 0.172
H 0.197 -2.998 -1.485
H -0.212 -3.278 0.061

Saddle point (Å), 195 kJ/mol above the start
C -1.859 0.654 0.743
N -0.629 1.095 1.157
C 0.258 1.110 0.067
C 1.560 1.813 0.377
C 0.490 -0.424 -0.274
C 1.655 -0.987 -0.054
S 3.032 -1.692 0.131
C -0.616 -1.211 -0.743
N -0.700 -2.562 -0.501
H -2.584 0.520 1.541
H -2.295 1.150 -0.137
H -0.192 1.513 -0.858
H 2.264 1.724 -0.451
H 2.006 1.387 1.274
H 1.362 2.866 0.563
H -1.154 -0.872 -1.624
H -1.632 -0.431 0.248
H -1.112 -3.147 -1.202
H 0.018 -2.988 0.057

Product (Å), +52 kJ/mol from the start
C -2.483 1.038 -0.222
N -1.329 1.238 0.636
C -0.246 1.581 0.061
C 1.020 1.810 0.810
C 1.675 -1.719 -0.253
C 2.773 -1.095 -0.287
S 4.174 -0.370 -0.365
C 0.362 -1.926 -0.054
N -0.259 -3.092 -0.291
H -3.269 1.735 0.066
H -2.267 1.161 -1.289
H -0.202 1.709 -1.028
H 1.817 1.179 0.415
H 0.878 1.611 1.870
H 1.355 2.840 0.679
H -0.273 -1.131 0.328
H -2.872 0.033 -0.051
H -1.245 -3.181 -0.146
H 0.266 -3.902 -0.561

Changing bonds at start, saddle and product (Å; atoms numbered as listed): C3–C5 1.51, 1.59, 3.83; C8–H17 1.09, 1.62, 3.78; C1–H17 3.02, 1.21, 1.09


OC(Cl)(Cl)C1CC1 → Cl.O=C(Cl)C1CC1 (loss of hydrogen chloride)

Start (Å)
O -1.617 0.583 0.159
C -0.845 0.125 -0.868
Cl -0.737 1.373 -2.164
Cl -1.602 -1.330 -1.617
C 0.526 -0.219 -0.383
C 0.684 -0.792 0.993
C 1.142 0.609 0.702
H -2.480 0.824 -0.189
H 1.166 -0.592 -1.167
H 1.427 -1.563 1.121
H -0.213 -0.904 1.581
H 2.200 0.802 0.629
H 0.546 1.414 1.102

Saddle point (Å), 128 kJ/mol above the start
O -1.444 1.013 0.014
C -0.597 0.571 -0.852
Cl -0.765 1.019 -2.486
Cl -2.365 -1.309 -0.950
C 0.675 0.059 -0.439
C 0.654 -0.879 0.770
C 1.154 0.486 0.963
H -2.275 0.447 -0.206
H 1.403 -0.109 -1.213
H 1.358 -1.693 0.697
H -0.339 -1.130 1.110
H 2.218 0.656 1.025
H 0.521 1.198 1.468

Product (Å), -30 kJ/mol from the start
O -1.388 -0.134 -0.083
C -0.462 0.207 -0.758
Cl -0.718 0.739 -2.424
Cl -4.517 0.132 -0.939
C 0.944 0.233 -0.340
C 1.375 -0.872 0.608
C 1.199 0.502 1.131
H -3.278 -0.010 -0.629
H 1.651 0.596 -1.066
H 2.374 -1.251 0.463
H 0.618 -1.601 0.851
H 2.076 1.089 1.356
H 0.323 0.701 1.728

Changing bonds at start, saddle and product (Å; atoms numbered as listed): O1–H8 0.96, 1.03, 1.97; C2–Cl4 1.80, 2.58, 4.06; Cl4–H8 2.73, 1.91, 1.29


C[C@@H]1C(=S)CN[C@@H]1F → CC1C=NCC1=S.F (loss of hydrogen fluoride)

Start (Å)
C -1.327 1.434 -0.424
C -0.700 0.063 -0.267
C -0.338 -0.334 1.150
S -1.153 0.020 2.496
C 0.952 -1.118 1.088
N 1.187 -1.270 -0.348
C 0.614 -0.155 -1.002
F 1.408 1.004 -0.847
H -2.238 1.493 0.165
H -1.571 1.624 -1.469
H -0.642 2.206 -0.083
H -1.388 -0.707 -0.630
H 1.729 -0.543 1.601
H 0.853 -2.081 1.585
H 2.150 -1.434 -0.603
H 0.528 -0.303 -2.075

Saddle point (Å), 176 kJ/mol above the start
C -1.694 0.673 -0.155
C -0.719 -0.267 0.579
C 0.453 0.490 1.176
S 0.421 1.450 2.467
C 1.666 0.191 0.323
N 1.220 -0.929 -0.498
C -0.052 -1.139 -0.422
F 0.208 -0.591 -2.589
H -2.523 0.099 -0.562
H -1.187 1.163 -0.983
H -2.070 1.407 0.554
H -1.258 -0.830 1.341
H 1.903 1.038 -0.324
H 2.539 -0.061 0.919
H 1.536 -1.081 -1.472
H -0.520 -1.871 -1.057

Product (Å), +4 kJ/mol from the start
C -2.017 0.716 0.184
C -0.833 -0.159 0.592
C 0.352 0.637 1.104
S 0.358 1.662 2.349
C 1.526 0.296 0.214
N 1.028 -0.668 -0.771
C -0.206 -0.898 -0.554
F 2.370 -1.835 -2.728
H -2.835 0.103 -0.190
H -1.723 1.419 -0.594
H -2.365 1.281 1.047
H -1.160 -0.861 1.366
H 1.917 1.178 -0.293
H 2.347 -0.141 0.783
H 1.913 -1.402 -2.021
H -0.751 -1.589 -1.187

Bond lengths, start to saddle to product (Å; atoms in order): N6–H15 1.01, 1.04, 1.70; C7–F8 1.41, 2.25, 3.50; F8–H15 2.56, 1.80, 0.95